Calculated reaction energies (electronic energies, gas phase; reactants and products apart; closed-shell steps only)

reactant: CC(C)=[C:1]1[PH:2][O:3][CH:4]1CN(C)O
product: CC(C)=[C:1]=[CH:4]CN(C)O.[PH:2]=[O:3]
bonds: broken C1-P2, O3-C4
reaction energy: 32.6 ± 0.8 kcal/mol

reactant: CC(C)=C1C(CN(C)[OH:3])[O:2][PH:1]1
product: CC(C)=C1C([OH:2])CN(C)[O:3][PH:1]1
bonds: broken P1-O2, O3-H4; formed P1-O3, O2-H4
reaction energy: -13.4 ± 0.8 kcal/mol

reactant: CC(C)=C1PO[CH:1]1C[N:2](C)O
product: C[C-](C)C1=[C:1](C[NH+:2](C)O)OP1
bonds: broken C1-H3; formed N2-H3
reaction energy: 58.0 ± 0.8 kcal/mol

reactant: CC(C)=C1POC1[CH2:1][N:2](C)[OH:3]
product: CC(C)=C1POC1[CH3:1].C[N:2]=[O:3]
bonds: broken C1-N2, O3-H4; formed C1-H4
reaction energy: 21.3 ± 0.8 kcal/mol

reactant: Br/[CH:2]=N\C=[S:1].C=C/[N:3]=[CH:4]/Cl
product: C=C[N:3]1[C@H:2](Br)N=C[S:1][C@@H:4]1Cl
bonds: formed S1-C4, C2-N3
reaction energy: -31.1 ± 0.7 kcal/mol

reactant: Br/[CH:2]=N\C=[S:1].Cl/C=N/[CH:4]=[CH2:3]
product: Cl/C=N/[C@H:4]1[C@@H:2](Br)N=C[S:1][CH2:3]1
bonds: formed S1-C3, C2-C4
reaction energy: -40.1 ± 0.7 kcal/mol

reactant: C=CC[C:3](O)=[NH:4].O=[C:1]=[C:2]=NO
product: C=CC[C:3]1(O)/[C:2](=N\O)[C:1](=O)[NH:4]1
bonds: formed C1-N4, C2-C3
reaction energy: -42.6 ± 0.8 kcal/mol

reactant: C=C[CH2:3]C(O)=[NH:4].ON=C=[C:2]=[O:1]
product: C=C/[CH:3]=C(/O)[NH:4][C:2](=C=NO)[OH:1]
bonds: broken C3-H5; formed O1-H5, C2-N4
reaction energy: -5.2 ± 0.8 kcal/mol

reactant: C=CC[C:1]1=[CH:2]S1.N[PH:4]C=[NH:3]
product: C=CC[C:1]1([NH:3]/C=[P:4]/N)S[CH2:2]1
bonds: broken P4-H5; formed C1-N3, C2-H5
reaction energy: -48.6 ± 0.7 kcal/mol

reactant: C1=C([CH2:2]C=[CH2:1])S1.NP[CH:4]=[NH:3]
product: NP[CH:4]([CH2:1]/C=[CH:2]/C1=CS1)[NH2:3]
bonds: broken C2-H5; formed C1-C4, H5-N3
reaction energy: -24.7 ± 0.7 kcal/mol

reactant: C1=C(C[CH:2]=[CH2:1])S1.N[PH:4]C=[NH:3]
product: N/[P:4]=C/[NH:3][CH2:1][CH2:2]CC1=CS1
bonds: broken P4-H5; formed C1-N3, C2-H5
reaction energy: -21.0 ± 0.7 kcal/mol

reactant: C1=C(C[CH:2]=[CH2:1])S1.N=C[PH:3]N
product: N=C[P:3](N)[CH:2](CC1=CS1)[CH3:1]
bonds: broken P3-H4; formed C1-H4, C2-P3
reaction energy: -31.4 ± 0.7 kcal/mol

reactant: C=C(C)[N:1]1C=[CH:2]1.CC(Br)NC[OH:3]
product: C=C(C)[NH+:1]1[CH-][CH:2]1[O:3]CNC(C)Br
bonds: broken O3-H4; formed N1-H4, C2-O3
reaction energy: -10.2 ± 0.8 kcal/mol

reactant: CC(Br)[NH:3]CO.C[C:2](N1C=C1)=[CH2:1]
product: C[C@H](Br)[N:3](CO)[CH2:1][C@@H:2](C)N1C=C1
bonds: broken N3-H4; formed C1-N3, C2-H4
reaction energy: -19.8 ± 0.8 kcal/mol

reactant: CCC1C=C(C)[CH2:1]C(=[O:2])C1
product: CCC1C=C(C)[CH:1]=C([OH:2])C1
bonds: broken C1-H3; formed O2-H3
reaction energy: 8.0 ± 0.4 kcal/mol

reactant: CCC1C=C(C)CC(=[O:1])[CH2:2]1
product: CCC1C=C(C)CC([OH:1])=[CH:2]1
bonds: broken C2-H3; formed O1-H3
reaction energy: 8.3 ± 0.4 kcal/mol

reactant: CCC1[CH:1]=C(C)[CH2:2][C:3](=O)[CH2:4]1
product: CCC([CH2:1]C(C)=[CH2:2])[CH:4]=[C:3]=O
bonds: broken C2-C3, C4-H5; formed C1-H5
reaction energy: 27.3 ± 0.4 kcal/mol